Calculated relative energies of isomers, kJ/mol (electronic energies, gas phase; best shapes found; ±3 kJ/mol)

| isomer | energy |
|---|---|
| C=C(C)[SiH2]/C=C/CS | 0 |
| CC(C)([SiH3])/C=C/C=S | 6 |
| CC1(C)[SiH2]C1/C=C/S | 68 |
| CC1(C)[SiH2]C1CC=S | 73 |

---

| isomer | energy |
|---|---|
| COC(=O)CC(N)C#N | 0 |
| CO[C@]1(O)C[C@H](C#N)N1 | 114 |
| CO/C(O)=C\C(N)C#N | 119 |
| COC1(O)CC(N)=C=N1 | 306 |